Computed activation energies (gas phase, no zero-point energy; relative to separate molecules; machine-learned potential)

Reactant: C#CB(N)O[C@@]1(Cl)C[C@@H]1CC
Product: C#CB(N)Cl.CCC1CC1=O
Barrier: 182 ± 3 kJ/mol

Reactant: C#CB(N)O[C@@]1(Cl)C[C@@H]1CC
Product: C#CB(N)OC1=CC1CC.Cl
Barrier: 254 ± 3 kJ/mol

Reactant: C#CB(N)O[C@@]1(Cl)C[C@@H]1CC
Product: C=C1B(N)O[C@]2(Cl)[C@@H](CC)[C@H]12
Barrier: 360 ± 3 kJ/mol

Reactant: C#CB(N)O[C@@]1(Cl)C[C@@H]1CC
Product: C=C1NB1O[C@@]1(Cl)C[C@@H]1CC
Barrier: 367 ± 3 kJ/mol

Reactant: C#CB(N)O[C@@]1(Cl)C[C@@H]1CC
Product: CC[C@]12C=CB(N)O[C@@]1(Cl)C2
Barrier: 375 ± 3 kJ/mol

Reactant: C#CB(N)O[C@@]1(Cl)C[C@@H]1CC
Product: C#CB(N)O.CCC1C=C1Cl
Barrier: 383 ± 3 kJ/mol


Reactant: C=C=C(C)C(=C)CSC=C
Product: C=C=C(C)C(=C)CCC=S
Barrier: 114 ± 3 kJ/mol

Reactant: C=C=C(C)C(=C)CSC=C
Product: C=CSCC1=C(C)C(=C)C1
Barrier: 158 ± 3 kJ/mol

Reactant: C=C=C(C)C(=C)CSC=C
Product: C#C/C(C)=C(/C)CSC=C
Barrier: 340 ± 3 kJ/mol


Reactant: C=C(C)C(=O)Cl.S[C]C1=CC1
Product: C/C(CC1CC1=C=S)=C(/O)Cl
Barrier: 1 ± 4 kJ/mol


Reactant: CCC(C)=C=C(C)Cl
Product: CC#C/C(C)=C/C.Cl
Barrier: 195 ± 2 kJ/mol

Reactant: CCC(C)=C=C(C)Cl
Product: C=C(C#CC)CC.Cl
Barrier: 196 ± 2 kJ/mol

Reactant: CCC(C)=C=C(C)Cl
Product: C=C=C=C(C)CC.Cl
Barrier: 231 ± 2 kJ/mol

Reactant: CCC(C)=C=C(C)Cl
Product: C=C.CC#CC(C)Cl
Barrier: 247 ± 3 kJ/mol


Reactant: S=CC1CN1
Product: C=[NH+]/C=C/[S-]
Barrier: 152 ± 1 kJ/mol

Reactant: S=CC1CN1
Product: C=[NH+]/C=C\[S-]
Barrier: 184 ± 2 kJ/mol

Reactant: S=CC1CN1
Product: C1=CSNC1
Barrier: 187 ± 8 kJ/mol

Reactant: S=CC1CN1
Product: C=N/C=C\S
Barrier: 200 ± 1 kJ/mol

Reactant: S=CC1CN1
Product: S/C=C1\CN1
Barrier: 285 ± 2 kJ/mol

Reactant: S=CC1CN1
Product: C=NCC=S
Barrier: 304 ± 2 kJ/mol


Reactant: CCC(C)(C)C1(F)C=C1
Product: CCC(C)(C)C1=CC1F
Barrier: 164 ± 3 kJ/mol